Isomers, calculated energies in kJ/mol (gas phase, electronic energies; best shapes found; from a machine-learned potential, ±1.5 kJ/mol)

isomer,energy
CC1=C(C=O)C(C)CC1,0
C[C@@H]1C=C[C@H](C)/C1=C/O,60
C=C[C@H]1C[C@@H](C)[C@@H]1C=O,115
C[C@@H]1C[C@@H]2[C@H](C)[C@]12C=O,136

---

isomer,energy
O=C1CC2=NC(CCl)=CC12,0
C=C1N=C(CCl)[C@@H]2C(=O)[C@H]12,5
C=C1N/C(=C/Cl)[C@@H]2C(=O)[C@H]12,29